Calculated start, saddle point and product (electronic energies, gas phase; ±0.7 kcal/mol)

C/C(N)=C/C(C)/C=C(/C)F → CC(=N)[C@@H]1[C@H](C)[C@@H]1[C@H](C)F

24
reactant, positions in Å
C -1.554 -2.491 -1.516
C -0.708 -1.402 -0.934
N 0.057 -1.808 0.159
C -0.648 -0.176 -1.482
C 0.211 0.969 -0.985
C 1.699 0.713 -1.232
C -0.166 1.350 0.426
C 0.535 1.307 1.555
C 0.098 1.722 2.913
F 1.809 0.834 1.570
H -0.933 -3.333 -1.824
H -2.270 -2.859 -0.779
H -2.106 -2.131 -2.380
H -0.357 -2.551 0.697
H 0.394 -1.065 0.749
H -1.235 -0.010 -2.374
H -0.064 1.837 -1.589
H 1.860 0.601 -2.304
H 2.309 1.540 -0.874
H 2.039 -0.198 -0.747
H -1.179 1.712 0.548
H -0.930 2.072 2.889
H 0.736 2.524 3.283
H 0.176 0.888 3.611

24
transition state, 43.6 kcal/mol above the reactant
C -1.748 -2.095 -1.030
C -0.554 -1.214 -0.778
N 0.376 -1.569 0.115
C -0.516 0.053 -1.354
C 0.545 1.106 -1.204
C 1.998 0.699 -1.333
C -0.075 1.319 0.131
C 0.391 0.727 1.324
C -0.290 1.019 2.630
F 1.776 0.763 1.491
H -1.427 -3.097 -1.314
H -2.351 -2.183 -0.123
H -2.376 -1.701 -1.827
H 0.128 -2.445 0.570
H 0.317 -0.553 0.954
H -1.402 0.358 -1.896
H 0.317 1.932 -1.873
H 2.209 0.494 -2.383
H 2.650 1.502 -0.996
H 2.217 -0.192 -0.755
H -1.016 1.851 0.146
H -1.371 0.979 2.501
H -0.016 2.006 3.005
H -0.008 0.282 3.379

24
product, 1.7 kcal/mol relative to the reactant
C -1.852 -1.745 -1.450
C -0.801 -1.114 -0.575
N -0.019 -1.771 0.193
C -0.728 0.362 -0.687
C 0.552 1.070 -1.139
C 1.821 0.306 -1.400
C 0.032 1.282 0.247
C 0.771 0.815 1.465
C -0.128 0.610 2.656
F 1.687 1.837 1.778
H -1.836 -2.830 -1.361
H -2.841 -1.383 -1.167
H -1.693 -1.470 -2.493
H -0.202 -2.769 0.108
H 1.353 -0.079 1.267
H -1.633 0.794 -1.092
H 0.373 1.889 -1.822
H 1.870 -0.003 -2.444
H 2.686 0.935 -1.190
H 1.886 -0.585 -0.782
H -0.468 2.227 0.421
H -0.792 -0.231 2.463
H -0.724 1.503 2.840
H 0.463 0.393 3.543

Bond lengths, start to saddle to product (Å; atoms in order): N3-H15 1.01, 1.32, 2.43; C4-C7 2.49, 2.00, 1.51; C8-H15 2.51, 1.33, 1.08